Lowest calculated barriers found (gas phase, electronic energies; reactants and products apart; closed-shell steps only; from a machine-learned potential)

**O/C(F)=C(/C=S)C1=CC1**
→ O=C(F)C(C=S)=C1CC1: barrier 21.4 ± 0.6 kcal/mol; ΔE = -27.4 ± 0.6 kcal/mol  ([1,5] hydrogen shift)
→ C/C=C1/SC=C1C(=O)F: barrier 22.0 ± 0.7 kcal/mol; ΔE = -46.0 ± 0.6 kcal/mol
→ F.O=C=C(C=S)C1=CC1: barrier 55.3 ± 0.7 kcal/mol; ΔE = 11.1 ± 0.6 kcal/mol  (loss of hydrogen fluoride)
→ OC(F)C(C=S)=C1C=C1: barrier 67.5 ± 0.6 kcal/mol; ΔE = 4.3 ± 0.6 kcal/mol  ([1,5] hydrogen shift)

**C=C=C=C(OC)SCC**
→ C=C.C=C=CC(=S)OC: barrier 44.3 ± 0.6 kcal/mol; ΔE = 4.1 ± 0.6 kcal/mol  (loss of ethylene)
→ C=CC#COC.CC=S: barrier 48.3 ± 0.6 kcal/mol; ΔE = 26.2 ± 0.6 kcal/mol
→ C=CC#CSCC.C=O: barrier 50.8 ± 0.6 kcal/mol; ΔE = 5.8 ± 0.6 kcal/mol  (loss of formaldehyde)
→ C=C=C(CC)C(=S)OC: barrier 60.2 ± 2.1 kcal/mol; ΔE = -24.7 ± 0.6 kcal/mol  ([1,3] shift of a group)

**COC(=O)/C=N\C(C)=O**
→ C=O.CC1=NCC(=O)O1: barrier 68.0 ± 0.6 kcal/mol; ΔE = 8.0 ± 0.6 kcal/mol  (loss of formaldehyde)
→ COC(=O)C/N=C1\CO1: barrier 75.6 ± 0.7 kcal/mol; ΔE = 35.3 ± 0.6 kcal/mol

**C[SiH](C)C(C)(N)C1CC1**
→ C=C(C1CC1)[SiH](C)C.N: barrier 70.0 ± 0.6 kcal/mol; ΔE = 12.4 ± 0.6 kcal/mol  (loss of ammonia)
→ C=[SiH]C.CC(N)C1CC1: barrier 97.1 ± 0.7 kcal/mol; ΔE = 48.6 ± 0.6 kcal/mol
→ C1CC1.C=C(N)[SiH](C)C: barrier 97.7 ± 0.7 kcal/mol; ΔE = 18.6 ± 0.6 kcal/mol

**CO/C=N/C(=O)CC(=O)O**
→ C=C(O)/N=C/OC.O=C=O: barrier 28.8 ± 0.7 kcal/mol; ΔE = 9.5 ± 0.7 kcal/mol  (loss of carbon dioxide)
→ C=C(O)OC(N=C=O)OC: barrier 43.2 ± 0.7 kcal/mol; ΔE = 29.7 ± 0.7 kcal/mol  ([3,3] sigmatropic shift)
→ CO/C=N/C(O)=C\C(=O)O: barrier 58.5 ± 0.7 kcal/mol; ΔE = 9.2 ± 0.7 kcal/mol  ([1,3] hydrogen shift)
→ CO/C=[NH+]/C(=O)/C=C(\[O-])O: barrier 59.7 ± 0.7 kcal/mol; ΔE = 11.7 ± 0.7 kcal/mol  ([1,3] hydrogen shift)
→ CO/C=N/C(=O)C=C(O)O: barrier 67.6 ± 0.7 kcal/mol; ΔE = 6.3 ± 0.7 kcal/mol  ([1,3] hydrogen shift)
→ COC1=NC(=O)CC1(O)O: barrier 73.4 ± 0.7 kcal/mol; ΔE = 6.1 ± 0.7 kcal/mol

**CC(=O)/N=C/c1cccs1**
→ C=C([O-])/[NH+]=C/c1cccs1: barrier 62.0 ± 0.7 kcal/mol; ΔE = 30.9 ± 0.7 kcal/mol  ([1,3] hydrogen shift)
→ C=C(O)/N=C/c1cccs1: barrier 72.9 ± 0.7 kcal/mol; ΔE = 15.6 ± 0.7 kcal/mol  ([1,3] hydrogen shift)
→ CC(=O)/N=C/C#CCC=S: barrier 88.6 ± 0.7 kcal/mol; ΔE = 57.9 ± 0.7 kcal/mol
→ CC(=O)N=C=C1CC=CS1: barrier 95.8 ± 0.7 kcal/mol; ΔE = 35.5 ± 0.7 kcal/mol  ([1,3] hydrogen shift)

**C#CC/C(=C/C(C)CC)CO**
→ C=C1C/C(=C/C(C)CC)CO1: barrier 56.8 ± 0.5 kcal/mol; ΔE = -27.1 ± 0.5 kcal/mol
→ C#CCC(/C=C\C)CO.C=C: barrier 64.7 ± 0.5 kcal/mol; ΔE = 26.4 ± 0.5 kcal/mol  (loss of ethylene)
→ C.C#CCC(/C=C\CC)=C\O: barrier 92.3 ± 0.4 kcal/mol; ΔE = 16.0 ± 0.5 kcal/mol  (loss of methane)

**C=P.NC(=O)c1ccccc1**
→ NC(=O)C1=C[C@@H]2C=C[C@H]1PC2: barrier 18.0 ± 0.8 kcal/mol; ΔE = -8.1 ± 0.8 kcal/mol  ([4+2] cycloaddition)
→ NC(=O)[C@]12C=C[C@H](C=C1)PC2: barrier 19.2 ± 0.8 kcal/mol; ΔE = -5.2 ± 0.8 kcal/mol  ([4+2] cycloaddition)
→ CPNC(=O)c1ccccc1: barrier 37.7 ± 0.8 kcal/mol; ΔE = -33.6 ± 0.8 kcal/mol  (addition)
→ C=PC1C=CC=C/C1=C(\N)O: barrier 45.1 ± 0.9 kcal/mol; ΔE = 23.1 ± 0.8 kcal/mol  (addition)